Lowest calculated barriers found (electronic energies, gas phase)

product, barrier, reaction energy (kcal/mol)

BCC#C/N=C\N
BCC=C=NC=N	37.1 ± 0.5	+2.1 ± 0.5  ([1,5] hydrogen shift)

C=C(O)C(C)=C1CC1
C=C1CCC(O)=C1C	43.4 ± 0.5	-36.3 ± 0.3  ([1,5] shift of a group)
CC1=C(O)CC12CC2	44.5 ± 0.3	+1.6 ± 0.3  (ring closure (ring of 4))
CC(=O)C(C)=C1CC1	57.7 ± 0.3	-11.5 ± 0.3  ([1,3] hydrogen shift)
C/C(O)=C(\C)C1=CC1	76.0 ± 0.3	+10.8 ± 0.3  ([1,5] hydrogen shift)
C=C/C=C(/C)C(=C)O	79.9 ± 0.3	-15.6 ± 0.3

ClC1=CC=C=C1
ClC1=CC#CC1	48.8 ± 2.0	+9.8 ± 2.0  ([1,5] hydrogen shift)
ClC1C#CC=C1	55.0 ± 2.0	+16.7 ± 2.0  ([1,5] hydrogen shift)
Cl[C@H]1[C@@H]2C3=C[C@@]312	88.5 ± 2.0	+37.9 ± 2.0